Calculated start, saddle point and product (gas phase, electronic energies; machine-learned potential, ±2 kcal/mol)

CCCCC(=O)C(=O)N=O → CCC1CC(=O)C(=O)[NH+]1[O-]

Reactant (Å):
C 2.06 1.53 1.29
C 1.10 0.36 1.45
C 0.09 0.28 0.31
C -0.86 -0.91 0.46
C -1.80 -0.98 -0.70
O -2.99 -0.77 -0.67
C -1.19 -1.39 -2.05
O -0.18 -2.02 -2.19
N -1.96 -0.99 -3.27
O -2.02 0.22 -3.32
H 1.52 2.47 1.28
H 2.78 1.56 2.10
H 2.61 1.45 0.35
H 0.56 0.45 2.40
H 1.66 -0.58 1.50
H -0.49 1.20 0.27
H 0.63 0.20 -0.64
H -0.27 -1.83 0.48
H -1.45 -0.84 1.37

Transition state (Å), 43.4 kcal/mol above it:
C 2.04 1.53 0.30
C 1.17 0.51 1.02
C -0.18 0.35 0.40
C -1.10 -0.71 0.91
C -1.79 -1.55 -0.16
O -2.78 -2.20 -0.00
C -0.97 -1.59 -1.47
O -0.67 -2.57 -2.08
N -0.64 -0.22 -1.90
O -1.75 0.40 -2.02
H 1.54 2.50 0.25
H 2.99 1.66 0.81
H 2.26 1.21 -0.72
H 1.03 0.82 2.06
H 1.66 -0.46 1.07
H -0.68 1.27 0.10
H 0.09 0.22 -1.20
H -0.53 -1.44 1.50
H -1.88 -0.31 1.56

Product (Å), at -7.4 kcal/mol:
C 2.12 1.03 0.11
C 1.03 0.23 0.81
C -0.37 0.52 0.30
C -1.45 -0.34 0.95
C -1.59 -1.55 0.04
O -2.16 -2.58 0.27
C -0.75 -1.31 -1.21
O -0.33 -2.03 -2.06
N -0.50 0.14 -1.13
O -1.77 0.44 -1.61
H 1.91 2.10 0.15
H 3.09 0.87 0.59
H 2.24 0.75 -0.93
H 1.04 0.45 1.88
H 1.23 -0.84 0.72
H -0.60 1.59 0.35
H 0.24 0.47 -1.75
H -1.17 -0.67 1.95
H -2.41 0.17 0.99

Changing bonds at start, saddle and product (Å; atoms numbered as listed): C3–H17 1.09, 1.63, 2.14; C3–N9 4.32, 2.41, 1.49; N9–H17 3.88, 1.11, 1.02